[R]C1CO1 with dimethylborane: computed barriers against R (gas phase, electronic energies; relative to separate molecules; lowest routes found; machine-learned potential, ±3 kJ/mol)

R = dimethylamino: CBC.CN(C)C1CO1 → CB(C)OC(C)N(C)C

| R | barrier (kJ/mol) | reaction energy (kJ/mol) |
|---|---|---|
| fluoro | 120 | -355 |
| dimethylamino | 132 | -333 |
| fluoromethyl | 133 | -343 |
| cyano | 134 | -343 |
| phenyl | 138 | -332 |
| trifluoromethyl | 144 | -347 |